Lowest calculated barriers found (electronic energies, gas phase; relative to separate molecules; products apart, ions in contact; closed-shell steps only; from a machine-learned potential)

CC[C@](C)(OC)[C@@H](C)N

| product | reaction energy (kcal/mol) | barrier (kcal/mol) | kind |
|---|---|---|---|
| C/C=C(\C)C(C)N.CO | 16 ± 1 | 71 ± 1 | loss of methanol |
| C=O.CC[C@@H](C)[C@@H](C)N | 12 ± 1 | 89 ± 2 | loss of formaldehyde |
| C.CC/C(OC)=C(\C)N | 14 ± 1 | 116 ± 1 | loss of methane |

C=C(F)C1=NC1.CSC1(Cl)CC1

| product | reaction energy (kcal/mol) | barrier (kcal/mol) | kind |
|---|---|---|---|
| C/C(F)=C1\C[N-]1.C=[S+]C1(Cl)CC1 | 45 ± 2 | 50 ± 2 | hydrogen transfer between molecules |
| C=C(F)[C@]1([C@H]2C[C@@]2(Cl)SC)CN1 | -30 ± 1 | 66 ± 2 | addition |
| CS[C@]1(Cl)C[C@@H]1C/C(F)=C1\CN1 | -19 ± 1 | 68 ± 2 | addition |

C=C(C)OC(N)CO

| product | reaction energy (kcal/mol) | barrier (kcal/mol) | kind |
|---|---|---|---|
| CC(C)=O.N=CCO | 5 ± 1 | 37 ± 1 | loss of acetone |
| CC(C)=O.N/C=C\O | 6 ± 1 | 44 ± 1 | loss of acetone |
| C=C(C)O.N=CCO | 16 ± 1 | 50 ± 1 |  |
| CC1(C)OCC(N)O1 | -14 ± 1 | 55 ± 1 |  |
| C[C@H]1COC[C@@H](N)O1 | -7 ± 1 | 86 ± 1 |  |
| C=C=C.NC(O)CO | 34 ± 1 | 86 ± 1 |  |

CC1=NO[C@H]2CNC[C@@]12O

| product | reaction energy (kcal/mol) | barrier (kcal/mol) | kind |
|---|---|---|---|
| C=NCC1ONC(C)=C1O | 29 ± 1 | 64 ± 1 |  |
| CC1=NCNCC1(O)C=O | -22 ± 1 | 64 ± 2 |  |
| C=C1NO[C@H]2CNC[C@@]12O | 19 ± 1 | 78 ± 1 | [1,3] hydrogen shift |
| C/C1=N/OCCNCC1=O | 18 ± 1 | 89 ± 1 |  |
| C=NC[C@@H]1ON=C(C)[C@H]1O | 15 ± 1 | 105 ± 1 |  |

C#C/C(=C/C=C(\O)OC)SC

| product | reaction energy (kcal/mol) | barrier (kcal/mol) | kind |
|---|---|---|---|
| C#CC(/C=C\C(=O)OC)SC | -14 ± 1 | 26 ± 1 | [1,5] hydrogen shift |
| C.C#CC(=S)C=C=C(O)OC | 43 ± 1 | 79 ± 2 | loss of methane |

CC(=O)/C(N)=C(/Cl)CN

| product | reaction energy (kcal/mol) | barrier (kcal/mol) | kind |
|---|---|---|---|
| CC1(O)NCC(Cl)=C1N | -7 ± 1 | 31 ± 1 |  |
| C/C(O)=C(N)/C(Cl)=C/N | 6 ± 1 | 36 ± 1 | [1,5] hydrogen shift |
| C[C@]1(O)C(=N)[C@]1(Cl)CN | 37 ± 1 | 50 ± 1 |  |
| C=C(O)/C(N)=C(/Cl)CN | 11 ± 1 | 67 ± 1 | [1,3] hydrogen shift |
| C.NC1=C(Cl)CNC1=O | -14 ± 1 | 69 ± 1 | loss of methane |